Calculated reactions, lowest barriers found (electronic energies, gas phase; reactants and products apart; machine-learned potential, ±0.9 kcal/mol)

**C=C(O)/N=C/Cl.CC(F)C#CF**
- CC(F)/C(=C\F)CC(=O)/N=C/Cl: activation energy 23.5 kcal/mol, ΔE = -68.9 kcal/mol
- C[C@H](F)C1=C(F)CC(O)=N[C@@H]1Cl: activation energy 28.1 kcal/mol, ΔE = -87.6 kcal/mol
- O/C(CCC(F)C#CF)=N/CCl: activation energy 59.4 kcal/mol, ΔE = -28.7 kcal/mol

**N#CN=C=CO.Oc1n[nH]nc1F**
- N#C/N=C\C=O.Oc1[nH]nnc1F: activation energy 20.8 kcal/mol, ΔE = -15.9 kcal/mol
- N#C/N=C/[C@H](O)[C@]1(F)N=NN=C1O: activation energy 40.1 kcal/mol, ΔE = -21.7 kcal/mol
- F.N#CN=C=COc1n[nH]nc1O: activation energy 62.8 kcal/mol, ΔE = -5.0 kcal/mol

**COc1ccc(CS(C)=O)cc1**
- COc1ccc([CH-][S+](C)O)cc1: activation energy 50.4 kcal/mol, ΔE = +26.4 kcal/mol